Calculated reaction path (electronic energies, gas phase; machine-learned potential, ±0.6 kcal/mol)

CCC(O)(S)C(C)=N → CCC(O)([S-])C(C)=[NH2+] ([1,4] hydrogen shift)

Reactant (Å):
C 0.021 -2.006 0.550
C -1.063 -0.941 0.656
C -0.826 0.251 -0.266
O -0.857 -0.242 -1.590
S -2.187 1.472 -0.121
C 0.513 0.915 0.068
C 1.623 0.747 -0.928
N 0.604 1.528 1.178
H 0.987 -1.623 0.878
H 0.119 -2.365 -0.473
H -0.226 -2.857 1.185
H -1.124 -0.556 1.672
H -2.035 -1.357 0.393
H -0.961 0.507 -2.184
H -1.627 2.149 0.888
H 1.755 -0.303 -1.184
H 2.550 1.149 -0.526
H 1.385 1.269 -1.855
H 1.544 1.894 1.314

Transition state (Å), 14.2 kcal/mol above it:
C -0.051 -2.114 0.275
C -1.046 -0.991 0.546
C -0.869 0.308 -0.257
O -0.801 -0.024 -1.644
S -2.199 1.470 0.128
C 0.463 0.996 0.072
C 1.749 0.536 -0.519
N 0.353 2.038 0.800
H 0.922 -1.929 0.729
H 0.082 -2.267 -0.795
H -0.427 -3.043 0.700
H -1.061 -0.732 1.604
H -2.050 -1.328 0.293
H -1.389 0.605 -2.073
H -0.838 2.238 0.836
H 1.796 -0.544 -0.585
H 2.603 0.920 0.035
H 1.784 0.914 -1.541
H 1.172 2.576 1.053

Product (Å), at 13.3 kcal/mol:
C -0.049 -2.093 0.295
C -1.053 -0.973 0.541
C -0.886 0.318 -0.288
O -0.777 -0.039 -1.671
S -2.236 1.460 0.038
C 0.443 0.980 0.050
C 1.723 0.561 -0.567
N 0.379 1.974 0.857
H 0.919 -1.897 0.757
H 0.097 -2.259 -0.773
H -0.424 -3.019 0.728
H -1.080 -0.695 1.594
H -2.055 -1.313 0.284
H -1.454 0.500 -2.094
H -0.637 2.252 1.023
H 1.789 -0.519 -0.632
H 2.584 0.967 -0.039
H 1.713 0.934 -1.592
H 1.194 2.493 1.146

Bond lengths, start to saddle to product (Å; atoms in order): S5–H15 1.34, 1.71, 2.04; N8–H15 2.33, 1.21, 1.07